Calculated reactions and barriers (gas phase, no zero-point energy; relative to the pair in contact; products in contact; from a machine-learned potential)

C([CH3:3])#[O+:4].Cl[C:2]#[CH:1] → Cl[C:2](=[CH2:1])[O+:4]=C=[CH2:3] (addition): broken C3–H5; formed C1–H5, C2–O4; ΔE +36 ± 2 kJ/mol, barrier 108 ± 2 kJ/mol

C[C:3]#[O+:4].Cl[C:2]#[CH:1] → C[C:3]1=[O+:4][CH:1]=[C:2]1Cl ([2+2] cycloaddition): formed C1–O4, C2–C3; ΔE +23 ± 2 kJ/mol, barrier 148 ± 2 kJ/mol

C([CH3:3])#[O+:4].Cl[C:2]#[CH:1] → Cl/[CH:2]=[CH:1]/[O+:4]=C=[CH2:3] (addition): broken C3–H5; formed C1–O4, C2–H5; ΔE +45 ± 2 kJ/mol, barrier 170 ± 2 kJ/mol

* * *

CSC#[CH:1].[NH4+:2] → C[S+]=C=[CH2:1].[NH3:2] (hydrogen transfer between molecules): broken N2–H3; formed C1–H3; ΔE +36 ± 1 kJ/mol, barrier 45 ± 1 kJ/mol

CS[C:1]#[CH:2].[NH4+:3] → CS/[CH:1]=[CH:2]/[NH3+:3] (addition): broken N3–H4; formed C1–H4, C2–N3; ΔE -88 ± 1 kJ/mol, barrier 206 ± 1 kJ/mol

S([C:1]#[CH:2])[CH3:3].[NH4+:4] → [NH3:4].[S+]1=[CH:1][CH2:2][CH2:3]1 (exchange): broken C3–H5, N4–H6; formed C1–H6, C2–C3, C2–H5; ΔE -20 ± 2 kJ/mol, barrier 235 ± 1 kJ/mol

C#C[S:1][CH3:2].[NH4+:3] → C#C[SH:1].[CH3:2][NH3+:3] (exchange): broken S1–C2, N3–H4; formed S1–H4, C2–N3; ΔE +17 ± 1 kJ/mol, barrier 336 ± 2 kJ/mol

* * *

C#C[CH2:1]C(C)=O.[N-]=[N+]=[N-:2] → C#C/[CH:1]=C(\C)[O-].[N-]=[N+]=[NH:2] (hydrogen transfer between molecules): broken C1–H3; formed H3–N2; ΔE +39 ± 3 kJ/mol, barrier 51 ± 3 kJ/mol

CC(=O)C[C:2]#[CH:1].[N+](=[N-:3])=[N-:4] → CC(=O)C[c:2]1[cH:1][n:4]n[n-:3]1 ([3+2] cycloaddition): formed C1–N4, C2–N3; ΔE -234 ± 3 kJ/mol, barrier 133 ± 3 kJ/mol

C#[C:1][CH2:2]C(C)=O.[N-]=[N+]=[N-:3] → C#[C-:1].CC(=O)[CH2:2][N:3]=[N+]=[N-] (substitution at carbon): broken C1–C2; formed C2–N3; ΔE +179 ± 3 kJ/mol, barrier 236 ± 3 kJ/mol

* * *

C(#[CH:1])[OH:2].[BH4-] → C(=[CH2:1])=[O:2].[BH4-] (hydrogen shift, carried by another molecule): broken O2–H3; formed C1–H3; ΔE -83 ± 1 kJ/mol, barrier 53 ± 1 kJ/mol

OC#[CH:1].[BH4-:2] → O[C][CH2:1][BH3-:2] (addition): broken B2–H3; formed C1–B2, C1–H3; ΔE -12 ± 1 kJ/mol, barrier 117 ± 1 kJ/mol

OC#[CH:1].[BH4-:2] → O[C-]=[CH2:1].[BH3:2] (hydrogen transfer between molecules): broken B2–H3; formed C1–H3; ΔE +105 ± 1 kJ/mol, barrier 117 ± 1 kJ/mol

C#[C:1][OH:2].[BH4-:3] → C#[C:1][BH3-:3].[OH2:2] (exchange): broken C1–O2, B3–H4; formed C1–B3, O2–H4; ΔE -145 ± 1 kJ/mol, barrier 325 ± 2 kJ/mol

* * *

C#C[CH2:1][Cl:2].[BH4-:3] → C#C[CH3:1].[BH3:3].[Cl-:2] (loss of chloride): broken C1–Cl2, B3–H4; formed C1–H4; ΔE -61 ± 2 kJ/mol, barrier 71 ± 1 kJ/mol

C#C[CH2:1][Cl:2].[BH4-:3] → C#C[CH3:1].[Cl:2][BH3-:3] (exchange): broken C1–Cl2, B3–H4; formed C1–H4, Cl2–B3; ΔE -195 ± 2 kJ/mol, barrier 71 ± 1 kJ/mol

C#[C:1]CCl.[BH4-:2] → [BH3:2].[CH-]=[CH:1]CCl (hydrogen transfer between molecules): broken B2–H3; formed C1–H3; ΔE +79 ± 1 kJ/mol, barrier 88 ± 1 kJ/mol

C(#[CH:1])[CH2:2][Cl:3].[BH4-:4] → C(=[CH2:1])=[CH2:2].[Cl:3][BH3-:4] (exchange): broken C2–Cl3, B4–H5; formed C1–H5, Cl3–B4; ΔE -184 ± 1 kJ/mol, barrier 198 ± 1 kJ/mol

* * *

CSC#[CH:1].[BH4-:2] → CS[C][CH2:1][BH3-:2] (addition): broken B2–H3; formed C1–B2, C1–H3; ΔE -22 ± 1 kJ/mol, barrier 80 ± 1 kJ/mol

C#[C:1]SC.[BH4-:2] → [BH3:2].[CH-]=[CH:1]SC (hydrogen transfer between molecules): broken B2–H3; formed C1–H3; ΔE +91 ± 2 kJ/mol, barrier 100 ± 2 kJ/mol

C#[C:1][S:2]C.[BH4-:3] → C#[CH:1].C[S:2][BH3-:3] (exchange): broken C1–S2, B3–H4; formed C1–H4, S2–B3; ΔE -108 ± 1 kJ/mol, barrier 156 ± 1 kJ/mol